Easiest reactions found, calculated (gas phase, electronic energies; relative to separate molecules; from a machine-learned potential, ±0.7 kcal/mol)

reactant: CC1=NS1.C[Si]12CC1=C2N
product: C/C([S-])=N/[C@]12C[Si@]1(C)C2=[NH2+]
barrier: 0.1 kcal/mol
reaction energy: -63.6 kcal/mol